[4+2] cycloaddition, calculated reaction energy and barrier (gas phase, electronic energies; relative to separate molecules; from a machine-learned potential, ±4 kJ/mol)

reaction energy, barrier in kJ/mol
C=C=NC(C)=N.CC=C=C(C)N>>C=C1N=C(C)NC(C)(N)/C1=C\C  -264  33
CC1=CC(O)S1.O=C=NC(=O)S>>C[C@@]12S[C@H](O)[C@@H]1OC(S)=NC2=O  -57  128
C/C=C/SCF.C=c1nnoc1=C>>C[C@@H]1Cc2onnc2C[C@H]1SCF  -245  66
C#CN=C.C=C1CC12CO2>>C1=C[C@@]2(CCN=1)C[C@]21CO1  -170  84
C=C/C(C)=C\Cl.FC1C=CON1>>CC1=CC[C@@H]2[C@@H](ON[C@H]2F)[C@@H]1Cl  -167  118
C=C/C(C)=C\Cl.FC1C=CON1>>CC1=CC[C@@H]2ON[C@@H](F)[C@@H]2[C@@H]1Cl  -164  133